Computed reactions, easiest found (gas phase, no zero-point energy; products in contact; closed-shell steps only; machine-learned potential)

reactant: C/N=C/[C@@]1(Br)C[C@@H]1NC
product: C=N/C=C1\CC1[NH2+]C.[Br-]
reaction energy: 19 ± 1 kcal/mol
barrier: 71 ± 2 kcal/mol

reactant: C/N=C/[C@@]1(Br)C[C@@H]1NC
product: C/N=C/C(C)(Br)/C=N/C
reaction energy: -16 ± 1 kcal/mol
barrier: 91 ± 1 kcal/mol

reactant: CC(C)(C)[N+]#CCc1cccs1
product: C=C1C=CC=[S+]1.CC(C)(C)C#N
reaction energy: 15 ± 1 kcal/mol
barrier: 56 ± 1 kcal/mol

reactant: CC(C)(C)[N+]#CCc1cccs1
product: CC(C)(C)N=C=CC1C=CC=[S+]1
reaction energy: 34 ± 1 kcal/mol
barrier: 61 ± 1 kcal/mol

reactant: CC(C)(C)[N+]#CCc1cccs1
product: CC(C)(C)N=C=CC1=[S+]CC=C1
reaction energy: 1 ± 1 kcal/mol
barrier: 92 ± 1 kcal/mol

reactant: CC(C)(C)[N+]#CCc1cccs1
product: C=C=CC(=S)CC#[N+]C(C)(C)C
reaction energy: 45 ± 1 kcal/mol
barrier: 100 ± 1 kcal/mol

reactant: CC(=O)[C@@H]1[C@@H](C)[C@H]2O[C@H]21
product: CC(=O)C1=C[C@H](O)[C@@H]1C
reaction energy: -13 ± 1 kcal/mol
barrier: 62 ± 1 kcal/mol